Loss of acetaldehyde, calculated (gas phase, no zero-point energy; products apart; closed-shell steps only)

(reaction energy; kJ/mol)
CC(=O)C1C=CCC=C1 → CC=O.c1ccccc1: -27 ± 2
CCB(OCS)SC(C)O → CC=O.CCB(S)OCS: 49 ± 3
C=CO[C@@]1(O)C(=C)[C@H]1C → C=C1C(=O)C1C.CC=O: 38 ± 2
CC#COC(C)OCC → CC#COCC.CC=O: 52 ± 2
C=COC(N)(O)CNC → CC=O.CNCC(N)=O: -48 ± 3
CC(=O)C1CCCC(=C=N)O1 → CC=O.N=C=C1CCC=CO1: 115 ± 3